Isomers by computed energy, kJ/mol (gas phase, electronic energies; best shapes found; from a machine-learned potential)

| isomer | energy |
|---|---|
| C[C@H]1C[C@@H]1NC=O | 0 |
| C[C@H]1C[C@@]1(N)C=O | 39 ± 2 |
| CC(C)C1=NC1O | 105 ± 2 |
| C[C@H]1C[C@]12N[C@@H]2O | 163 ± 2 |
| CC1=C(C(N)O)C1 | 170 ± 2 |
| C[C@H]1C=C1[C@H](N)O | 185 ± 2 |

| isomer | energy |
|---|---|
| O=CS[C@H]1S[C@@H]1S | 0 |
| O=CSC(S)C=S | 9 ± 2 |
| S=COC(S)C=S | 54 ± 2 |
| O=CSC1[CH-][S+]1S | 201 ± 2 |

| isomer | energy |
|---|---|
| O=C1C(F)=C(F)CC1O | 0 |
| O=C1CC(O)C(F)=C1F | 2 ± 3 |
| C=C(O)/C(F)=C(/F)C=O | 76 ± 3 |
| O=C(F)/C(F)=C1/CC1O | 97 ± 3 |
| CC(F)(C=O)C(F)=C=O | 107 ± 3 |
| O=C=C(F)[C@]1(F)C[C@H]1O | 191 ± 3 |

| isomer | energy |
|---|---|
| C/C=C/CSS | 0 |
| SSCC1CC1 | 35 ± 2 |
| SCSC1CC1 | 64 ± 2 |

| isomer | energy |
|---|---|
| C=NC1=CSC1=C | 0 |
| C=C1CN=C1C=S | 4 ± 2 |
| C#C/C(=C\S)N=C | 35 ± 2 |
| C#C/C(C=S)=N\C | 45 ± 2 |
| C=C=C(C=S)N=C | 51 ± 2 |
| C=C=C1C=[S+]C[N-]1 | 143 ± 9 |

| isomer | energy |
|---|---|
| CC1=CCC(=O)C1(F)Cl | 0 |
| CC1=CC=C(O)C1(F)Cl | 47 ± 3 |
| CC(/C=C\C=O)=C(\F)Cl | 95 ± 3 |
| C[C@]12C[C@H]1C(=O)[C@@]2(F)Cl | 111 ± 3 |
| C=C1[C@H]2C[C@@]2(O)[C@@]1(F)Cl | 180 ± 3 |